Lowest calculated barriers found (gas phase, no zero-point energy; reactants and products apart; ±0.8 kcal/mol)

# C=C(O)C#CN.CNC(=O)F

| product | barrier (kcal/mol) | reaction energy (kcal/mol) | kind |
|---|---|---|---|
| CNC(O)(F)CC(=O)C#CN | 22.6 | -10.6 | addition |
| C=C(O)C(=C=N)C(O)(F)NC | 30.1 | -8.9 | addition |
| C=C(O)C#CN.CN=C=O.F | 30.2 | 17.5 | loss of hydrogen fluoride |
| C=C(O)C=C=N.CNC(=O)F | 36.6 | -13.7 |  |
| CNC1(F)CC(O)=C=C(N)O1 | 38.7 | -4.4 | [4+2] cycloaddition |
| C=C(C#CN)OC(O)(F)NC | 40.3 | 7.9 | addition |